Lowest calculated barriers found (gas phase, no zero-point energy; products apart; closed-shell steps only; machine-learned potential, ±0.7 kcal/mol)

CC1=C[C@H](C)CC[C@@]1(C)N
  CC1=CC(C)=C(C)CC1.N   barrier 59.1 kcal/mol, energy change 11.4 kcal/mol  (loss of ammonia)
  C/C=C/C(C)CCC(C)=N   barrier 101.7 kcal/mol, energy change 15.7 kcal/mol
  CCC(C)/C=C(/C)C(C)=N   barrier 102.0 kcal/mol, energy change 15.8 kcal/mol